Isomers by computed energy, kJ/mol (gas phase, no zero-point energy; best shapes found; from a machine-learned potential)

| isomer | energy |
|---|---|
| C=NPC=O | 0 |
| C1OC2PN12 | 128 ± 2 |
| OCN1C=P1 | 133 ± 2 |
| [PH-][N+]1=COC1 | 168 ± 2 |

| isomer | energy |
|---|---|
| C=C(Cl)OC1C=C(C)OC1 | 0 |
| CC(=C=CCO)CC(=O)Cl | 2 ± 3 |
| C=C(Cl)OC1CO/C1=C/C | 101 ± 3 |
| C=C(Cl)OC(C#CC)CO | 116 ± 3 |

| isomer | energy |
|---|---|
| OCN1CCCC1S | 0 |
| CCOCN(C)C=S | 29 ± 2 |
| CN1COCCC1S | 31 ± 2 |
| C=CC(S)N(C)CO | 82 ± 2 |
| C=NC(S)CCOC | 96 ± 2 |
| C[NH+]1COCCC1[S-] | 100 ± 2 |

| isomer | energy |
|---|---|
| CSCS[C@@H]1CCC[C@@H](O)S1 | 0 |
| CSCSC(S)CCCC=O | 49 ± 3 |
| CSCSC(O)CCCC=S | 86 ± 3 |
| C[S+](C[S-])C1CCCC(O)S1 | 164 ± 3 |

| isomer | energy |
|---|---|
| CC/N=C1\N[C@@](O)(CF)[C@@H]1C | 0 |
| CCN=C=C(C)C(N)(O)CF | 45 ± 3 |
| CCN=C=C(C)C([NH3+])(O)[CH-]F | 329 ± 3 |

| isomer | energy |
|---|---|
| NCS[C@@H]1CC=C[C@H]1Cl | 0 |
| C=CC/C(Cl)=C/SCN | 68 ± 3 |
| NCS[C@@H]1C[C@@H]2C[C@@]21Cl | 117 ± 3 |

| isomer | energy |
|---|---|
| N#CC(=C=C=O)CO | 0 |
| O=C=C=C1N=C1CO | 151 ± 9 |
| O=C=C=C=C=NCO | 162 ± 9 |

| isomer | energy |
|---|---|
| CC(O)/C(=C\N)CF | 0 |
| C/C=C(/CF)C(N)O | 12 ± 2 |
| CC(N)/C(=C/O)CF | 24 ± 2 |
| CC[C@@]1(CF)O[C@@H]1N | 51 ± 2 |

| isomer | energy |
|---|---|
| CCS[C@@](C)(C=O)[C@@H](C)N | 0 |
| CCSC(C)(CO)C(C)=N | 12 ± 3 |
| CCS[C@@]1(C)[C@H](O)N[C@@H]1C | 44 ± 3 |

| isomer | energy |
|---|---|
| CC1=CSN(CBr)C/C1=C\O | 0 |
| C[C@@H](C=S)[C@@H](C=O)C/N=C/Br | 23 ± 3 |
| CC(C=S)/C(=C/O)C/N=C/Br | 36 ± 3 |